Easiest reactions found, calculated (electronic energies, gas phase; reactants and products apart; closed-shell steps only)

Start: CNB1C=CCC1C
* C=CC/C=C\BNC, barrier 242 ± 2 kJ/mol, ΔE = 103 ± 2 kJ/mol
* CCC/C=C\B=N\C, barrier 323 ± 2 kJ/mol, ΔE = 104 ± 2 kJ/mol
* C=CCC(C)B=NC, barrier 330 ± 2 kJ/mol, ΔE = 116 ± 2 kJ/mol
* C/C=C/C=C\BNC, barrier 341 ± 2 kJ/mol, ΔE = 74 ± 2 kJ/mol

Start: CCN=C=S.S=C=NC1CO1
* CCN(C=S)C(=S)/N=C1\CO1, barrier 197 ± 3 kJ/mol, ΔE = -10 ± 3 kJ/mol
* CC/N=C\SC(=S)/N=C1\CO1, barrier 229 ± 3 kJ/mol, ΔE = 55 ± 3 kJ/mol
* C/C=N/C(=S)/C(S)=N\C1CO1, barrier 241 ± 3 kJ/mol, ΔE = 37 ± 3 kJ/mol
* C/C=N\C(=S)/C(S)=N\C1CO1, barrier 243 ± 3 kJ/mol, ΔE = 49 ± 3 kJ/mol
* CCN=C=[S+]/C=C/[O-].N#CS, barrier 287 ± 3 kJ/mol, ΔE = 179 ± 3 kJ/mol

Start: CCNONC.O=C1CC(=O)C1
* C=C(O)CC(=O)N(CC)ONC, barrier 121 ± 4 kJ/mol, ΔE = -123 ± 4 kJ/mol

Start: NCC1CC(O)=CO1
* NC[C@@H]1C[C@]1(O)C=O, barrier 230 ± 9 kJ/mol, ΔE = 19 ± 2 kJ/mol
* NC[C@@H]1C[C@@]1(O)C=O, barrier 233 ± 9 kJ/mol, ΔE = 10 ± 2 kJ/mol
* NCC1CC(=O)CO1, barrier 272 ± 2 kJ/mol, ΔE = -58 ± 2 kJ/mol
* N[C@@H]1[C@H]2O[C@@H]1C[C@@H]2O, barrier 318 ± 9 kJ/mol, ΔE = 37 ± 2 kJ/mol
* CC(CN)OC=C=O, barrier 368 ± 2 kJ/mol, ΔE = 79 ± 2 kJ/mol

Start: C=C(Br)C1C[SiH2]1
* BrC1=CC[SiH2]C1, barrier 110 ± 2 kJ/mol, ΔE = -142 ± 2 kJ/mol
* C=C=CC[SiH2]Br, barrier 144 ± 2 kJ/mol, ΔE = -134 ± 2 kJ/mol
* C[C@@]1(Br)[C@@H]2C[Si@@H]21, barrier 172 ± 2 kJ/mol, ΔE = 4 ± 2 kJ/mol
* C=C1CC1[SiH2]Br, barrier 252 ± 2 kJ/mol, ΔE = -117 ± 2 kJ/mol

Start: CCCSN(O)CN
* CCCS/N=C/N.O, barrier 204 ± 2 kJ/mol, ΔE = -142 ± 2 kJ/mol
* CCCS.NCN=O, barrier 222 ± 2 kJ/mol, ΔE = 78 ± 2 kJ/mol
* C=CC.NCN(O)S, barrier 332 ± 2 kJ/mol, ΔE = 100 ± 2 kJ/mol
* CCC(S)N(O)CN, barrier 346 ± 9 kJ/mol, ΔE = -25 ± 2 kJ/mol

Start: CNN(C)C1=C(N)NCC=C1
* CNN(C)C1=C([NH-])[NH2+]CC=C1, barrier 232 ± 3 kJ/mol, ΔE = 150 ± 3 kJ/mol
* CNN(C)C1=C([NH3+])[N-]CC=C1, barrier 244 ± 3 kJ/mol, ΔE = 156 ± 3 kJ/mol
* C.CN/N=C1\C=CCNC1=N, barrier 252 ± 9 kJ/mol, ΔE = -24 ± 3 kJ/mol
* C=N.CNC1=C(N)NCC=C1, barrier 303 ± 3 kJ/mol, ΔE = -3 ± 3 kJ/mol
* CNN(C)C1=CC[C@@H]2N[C@]12N, barrier 322 ± 3 kJ/mol, ΔE = 51 ± 3 kJ/mol

Start: C#CC(P)OC.O=C(F)C1=NN(S)S1
* COC(P)=C=CC1(C(=O)F)NN(S)S1, barrier 138 ± 4 kJ/mol, ΔE = -58 ± 4 kJ/mol

Start: C=C(N)CC(=O)SC(O)S
* C=C(N)CC(O)=S.O=CS, barrier 80 ± 3 kJ/mol, ΔE = 54 ± 3 kJ/mol
* C=C(N)CC(O)=S.OC=S, barrier 101 ± 3 kJ/mol, ΔE = 57 ± 3 kJ/mol
* C=C(N)CC(=O)SC=S.O, barrier 176 ± 3 kJ/mol, ΔE = 42 ± 3 kJ/mol
* C=C(N)CC(=O)SC=O.S, barrier 205 ± 3 kJ/mol, ΔE = 41 ± 3 kJ/mol

Start: C=C1NC1=C.CC(=O)/N=C/S
* C=C1NC1(C)N(C=S)C(C)=O, barrier 99 ± 3 kJ/mol, ΔE = -177 ± 3 kJ/mol
* C=C1N[C@@]12COC(C)=N[C@@H]2S, barrier 112 ± 3 kJ/mol, ΔE = -145 ± 3 kJ/mol
* C=C1NC1CN(C=S)C(C)=O, barrier 125 ± 3 kJ/mol, ΔE = -176 ± 3 kJ/mol
* CC(=O)N1CC2=C(CC1S)N2, barrier 159 ± 3 kJ/mol, ΔE = -34 ± 3 kJ/mol
* CC(=O)/N=C/SCC1=C(C)N1, barrier 185 ± 9 kJ/mol, ΔE = -35 ± 3 kJ/mol
* CC1(/N=C/S)CC2=C(CO1)N2, barrier 193 ± 3 kJ/mol, ΔE = 67 ± 3 kJ/mol

Start: CNC1(C)C[BH-]2C[S+]2C1=S
* C=N.CC1=C(S)[S+]2C[BH-]2C1, barrier 160 ± 3 kJ/mol, ΔE = 68 ± 3 kJ/mol
* CNC1(C)CCBSC1=S, barrier 169 ± 3 kJ/mol, ΔE = -86 ± 3 kJ/mol
* CNC1(C)CBSCC1=S, barrier 239 ± 3 kJ/mol, ΔE = -76 ± 3 kJ/mol

Start: N[C@@H](O)[C@@H](O)SO
* N.O=CC(O)SO, barrier 179 ± 2 kJ/mol, ΔE = 72 ± 2 kJ/mol
* NC(O)C=O.OS, barrier 228 ± 2 kJ/mol, ΔE = 91 ± 2 kJ/mol
* N/C=C(\O)SO.O, barrier 251 ± 2 kJ/mol, ΔE = 54 ± 2 kJ/mol
* N=CC(O)SO.O, barrier 260 ± 2 kJ/mol, ΔE = 81 ± 2 kJ/mol
* NC(O)C(O)=S.O, barrier 286 ± 2 kJ/mol, ΔE = -40 ± 2 kJ/mol